Lowest calculated barriers found (electronic energies, gas phase; products apart; closed-shell steps only; ±0.7 kcal/mol)

reactant: C=C1CC=CC(C)(F)C1=O
product: C=C1C=CC=C(C)C1=O.F
barrier: 49 kcal/mol
reaction energy: -3 kcal/mol

reactant: C=C1CC=CC(C)(F)C1=O
product: C=C1C=CCC(=C)C1=O.F
barrier: 56 kcal/mol
reaction energy: 8 kcal/mol

reactant: C=C1CC=CC(C)(F)C1=O
product: C=C1C=C[C@@H]2[C@@]1(O)[C@]2(C)F
barrier: 76 kcal/mol
reaction energy: 20 kcal/mol

reactant: C=C1CC=CC(C)(F)C1=O
product: C=C(F)/C=C\CC(=C)C=O
barrier: 90 kcal/mol
reaction energy: 20 kcal/mol

* * *

reactant: ClC1=CC2(CCO2)O1
product: O=C(Cl)/C=C1\CCO1
barrier: 8 kcal/mol
reaction energy: -38 kcal/mol

* * *

reactant: CN1BCC=CC1
product: B=NC.C=CC=C
barrier: 65 kcal/mol
reaction energy: 46 kcal/mol

* * *

reactant: CC1=NCCNC1(S)C(O)=S
product: CC1=NCC[NH+]=C1C(=O)[S-].S
barrier: 20 kcal/mol
reaction energy: 18 kcal/mol

reactant: CC1=NCCNC1(S)C(O)=S
product: CC1=NCC[NH2+]C1([S-])C(O)=S
barrier: 23 kcal/mol
reaction energy: 2 kcal/mol

reactant: CC1=NCCNC1(S)C(O)=S
product: CC(=N/CC=N)/C(S)=C(/O)S
barrier: 56 kcal/mol
reaction energy: 19 kcal/mol

reactant: CC1=NCCNC1(S)C(O)=S
product: CC1=C(S)NCC=N1.OC=S
barrier: 61 kcal/mol
reaction energy: 20 kcal/mol